Calculated reactions (gas phase, no zero-point energy; relative to separate molecules; closed-shell steps only; machine-learned potential)

reactant: CC[C@:4]1(Cl)C(=[CH2:1])C[C@@H:2]1[OH:3]
product: CC/[C:4](Cl)=C(/C[CH:2]=[O:3])[CH3:1]
bonds: broken C2–C4, O3–H5; formed C1–H5
barrier: 48 ± 1 kcal/mol

reactant: CC[C@]1(Cl)C(=[CH2:1])[CH2:2][C@@H:3]1[OH:4]
product: CCC(Cl)(C([CH3:1])=[CH2:2])[CH:3]=[O:4]
bonds: broken C2–C3, O4–H5; formed C1–H5
barrier: 49 ± 1 kcal/mol

reactant: C=C1C[C@H:1]([OH:2])[C@:3]1(Cl)CC
product: C=C(C[CH:1]=[O:2])[CH:3](Cl)CC
bonds: broken C1–C3, O2–H4; formed C3–H4
barrier: 78 ± 1 kcal/mol

* * *

reactant: CO[C:1]1=C=C(Br)N=C(N)[O:2]1
product: CO[C:1]#C/C(Br)=N\C(N)=[O:2]
bonds: broken C1–O2
barrier: 14 ± 1 kcal/mol

reactant: COC1=C=[C:1](Br)[N:2]=[C:3](N)[O:4]1
product: COC(C#[C:1]Br)=[O:4].N[C:3]#[N:2]
bonds: broken C1–N2, C3–O4
barrier: 33 ± 1 kcal/mol

reactant: COC1=C=C(Br)[N:1]=C([NH2:2])O1
product: COC1=C=C(Br)[NH:1]C(=[NH:2])O1
bonds: broken N2–H3; formed N1–H3
barrier: 55 ± 1 kcal/mol

reactant: COC1=[C:1]=C(Br)N=C([NH2:2])O1
product: COc1oc(=[NH:2])nc(Br)[cH:1]1
bonds: broken N2–H3; formed C1–H3
barrier: 88 ± 1 kcal/mol

* * *

reactant: CC([CH2:1]C1CCN=N1)=[O:2]
product: C/C(=[CH:1]/C1CCN=N1)[OH:2]
bonds: broken C1–H3; formed O2–H3
barrier: 54 ± 1 kcal/mol

reactant: CC(=O)C[CH:2]1CCN=[N:1]1
product: CC(=O)C[C-:2]1CCN=[NH+:1]1
bonds: broken C2–H3; formed N1–H3
barrier: 68 ± 1 kcal/mol

reactant: CC([CH2:3][CH:2]1CC[N:1]=N1)=[O:4]
product: CC(=[CH2:3])[O:4][N:1]1CC[CH:2]=N1
bonds: broken C2–C3; formed N1–O4
barrier: 69 ± 1 kcal/mol

reactant: CC(=O)[CH2:3][CH:2]1CC[N:1]=N1
product: CC(=O)[CH2:3][N:1]1CC[CH:2]=N1
bonds: broken C2–C3; formed N1–C3
barrier: 72 ± 2 kcal/mol

* * *

reactant: C[CH:1]1C2=C(C2)[C:2]1=C=S
product: C/[CH:1]=C1\CC1=[C:2]=C=S
bonds: broken C1–C2
barrier: 17 ± 1 kcal/mol

reactant: C[CH:1]1C2=C(C2)[C:2]1=[C:3]=S
product: C[C@:1]12C3=C(C3)[C@H:2]1[C:3]2=S
bonds: broken C1–H4; formed C1–C3, C2–H4
barrier: 63 ± 1 kcal/mol

* * *

reactant: N1C2OC(=[CH:2]1)C(=[O:1])S2
product: N1[C@@H]2OC3=C(S2)[O:1][C@@H:2]13
bonds: formed O1–C2
barrier: 48 ± 1 kcal/mol

* * *

reactant: CC(C[CH:2]([NH:1]C)[OH:3])=C(N)N
product: CC(C[CH:2]=[O:3])=C(N)N.C[NH2:1]
bonds: broken N1–C2, O3–H4; formed N1–H4
barrier: 41 ± 1 kcal/mol

reactant: CNC(O)CC(C)=C([NH2:1])[NH2:2]
product: CNC(O)C/C(C)=C(/[NH-:1])[NH3+:2]
bonds: broken N1–H3; formed N2–H3
barrier: 54 ± 1 kcal/mol

reactant: CC(C[CH:2]([NH:1]C)[OH:3])=C(N)N
product: CC(C/[CH:2]=[N:1]/C)=C(N)N.[OH2:3]
bonds: broken N1–H4, C2–O3; formed O3–H4
barrier: 58 ± 1 kcal/mol

reactant: CC([CH2:3][CH:2](O)[NH:1]C)=[C:4](N)N
product: C/[N:1]=[CH:2]/O.CC(=[CH2:3])[CH:4](N)N
bonds: broken N1–H5, C2–C3; formed C4–H5
barrier: 59 ± 1 kcal/mol

* * *

reactant: CNOC(S)=[CH2:1].ClC1CC[NH:2]O1
product: CNOC(=[SH+])[CH3:1].ClC1CC[N-:2]O1
bonds: broken N2–H3; formed C1–H3
barrier: 45 ± 2 kcal/mol

* * *

reactant: [O+]#[C:2]N([B-](F)(F)F)[CH2:1][C:3](O)=[O:4]
product: O=[C:2]1[N+]([B-](F)(F)F)=[CH:1][CH:3](O)[O:4]1
bonds: broken C1–H5; formed C2–O4, C3–H5
barrier: 50 ± 1 kcal/mol